Computed activation energies (electronic energies, gas phase; relative to separate molecules; machine-learned potential, ±0.6 kcal/mol)

C#N.O=Cc1ccco1

| product | barrier (kcal/mol) | kind |
|---|---|---|
| O=C[C@@]12C=C[C@@H](N=C1)O2 | 34.7 | [4+2] cycloaddition |
| O=C[C@@]12C=C[C@@H](C=N1)O2 | 36.4 | [4+2] cycloaddition |
| C1=CC2N=COC=C2O1 | 38.4 | [4+2] cycloaddition |
| N#C[C@@H]1C=C[C@@H](C=O)O1 | 47.5 | addition |
| N#CC1(C=O)C=CCO1 | 49.6 | addition |
| C1=CC2C=NOC=C2O1 | 51.3 | [4+2] cycloaddition |
| N=CC1C=COC1=C=O | 58.7 | addition |
| C=NC1C=COC1=C=O | 62.9 | addition |
| N=Cc1ccoc1C=O | 92.7 | addition |
| N=Cc1coc(C=O)c1 | 93.6 | addition |

* * *

CC(=O)OC=O.c1ccncc1

| product | barrier (kcal/mol) | kind |
|---|---|---|
| C[C@@]1(OC=O)O[C@H]2C=C[C@@H]1C=N2 | 42.1 | [4+2] cycloaddition |
| C=C(OC=O)OC1CC=CC=N1 | 64.0 | addition |

* * *

NO.O=Cc1ccco1

| product | barrier (kcal/mol) | kind |
|---|---|---|
| ONC(O)c1ccco1 | 33.5 | addition |
| NOC1C=CO/C1=C/O | 34.6 | addition |
| NOC(O)c1ccco1 | 37.2 | addition |
| NOC1(C=O)CC=CO1 | 52.6 | addition |
| NOC1CC=C(C=O)O1 | 54.1 | addition |
| O=C[C@@H]1OC=C[C@H]1NO | 58.8 | addition |
| NO[C@@H]1C=CO[C@H]1C=O | 60.6 | addition |
| O=CC1(NO)CC=CO1 | 62.3 | addition |
| NOC=O.c1ccoc1 | 64.0 |  |

* * *

Br.C#Cc1ccco1

| product | barrier (kcal/mol) | kind |
|---|---|---|
| C#CC1(Br)C=CCO1 | 24.6 | addition |
| C=C=C1OC=CC1Br | 25.6 | addition |
| C#C[C@@H]1C=C[C@@H](Br)O1 | 27.6 | addition |
| BrC=C=C1CC=CO1 | 32.9 | addition |
| C#CC1=CCC(Br)O1 | 33.5 | addition |
| C#CC1(Br)CC=CO1 | 34.4 | addition |